Calculated reactions, lowest barriers found (electronic energies, gas phase; products apart; closed-shell steps only)

From C=CC(Br)CCP(C)C

| product | barrier (kcal/mol) | reaction energy (kcal/mol) |
|---|---|---|
| CP(C)CC/C=C\CBr | 46.9 ± 2.1 | 1.5 ± 0.6 |
| C=CC1CCP1(C)(C)Br | 48.4 ± 2.1 | 0.9 ± 0.7 |
| C.C=CC(Br)C/C=P/C | 82.2 ± 2.1 | 25.5 ± 0.6 |

* * *

From N#CCCCC(Br)C1CC1

| product | barrier (kcal/mol) | reaction energy (kcal/mol) |
|---|---|---|
| Br.N#CCC/C=C/C1CC1 | 47.4 ± 0.7 | 22.6 ± 0.7 |
| C=CCC(Br)CCCC#N | 69.4 ± 0.7 | -5.2 ± 0.7 |
| C=C(C)C(Br)CCCC#N | 73.7 ± 2.1 | -7.5 ± 0.7 |
| Br[C@@H](C1CC1)[C@H]1CC[C]N1 | 90.3 ± 0.8 | 40.1 ± 0.7 |
| C#N.C=CCC(Br)C1CC1 | 103.0 ± 0.7 | 32.8 ± 0.7 |

* * *

From CS(=O)(=O)C(Br)CCC#N

| product | barrier (kcal/mol) | reaction energy (kcal/mol) |
|---|---|---|
| C=S(=O)(O)C(Br)CCC#N | 65.3 ± 0.7 | 46.1 ± 0.7 |
| CS1(=O)(O)C(Br)CC1C#N | 71.2 ± 0.7 | 61.2 ± 0.7 |
| CS(=O)(=O)C(Br)CC=C=N | 76.2 ± 0.8 | 27.2 ± 0.7 |
| C=CC#N.CS(=O)(O)=CBr | 81.8 ± 0.8 | 73.1 ± 0.7 |
| CS(=O)(=O)C1(Br)CCC1=N | 86.6 ± 0.7 | 19.4 ± 0.7 |

* * *

From N#CCCC(Br)C(F)F

| product | barrier (kcal/mol) | reaction energy (kcal/mol) |
|---|---|---|
| Br.N#CC/C=C/C(F)F | 64.9 ± 0.7 | 21.9 ± 0.7 |
| F.N#CCC/C(Br)=C\F | 73.8 ± 0.6 | 22.0 ± 0.6 |
| C=C(Br)C(F)F.C=C=N | 73.8 ± 0.7 | 53.4 ± 0.6 |
| FC(F)[C@@H](Br)C[C@@H]1C=N1 | 91.4 ± 2.1 | 44.5 ± 0.6 |
| N=C1CCC(Br)C1(F)F | 98.4 ± 0.8 | 2.6 ± 0.6 |

* * *

From O=C(O)CCC(Br)C1CCC1

| product | barrier (kcal/mol) | reaction energy (kcal/mol) |
|---|---|---|
| Br.O=C(O)C/C=C/C1CCC1 | 50.4 ± 0.8 | 24.5 ± 0.8 |
| C=C.C=CC(Br)CCC(=O)O | 69.4 ± 2.2 | 24.6 ± 0.8 |
| C=C(Br)C1CCC1.C=C(O)O | 74.1 ± 0.8 | 52.8 ± 0.8 |
| OC(O)=CCC(Br)C1CCC1 | 78.3 ± 0.8 | 27.6 ± 0.8 |
| CCC(Br)C1CCC1.O=C=O | 80.4 ± 0.8 | -2.4 ± 0.8 |
| O.O=C=CCC(Br)C1CCC1 | 88.2 ± 0.8 | 39.1 ± 0.8 |

* * *

From CCC(Br)Oc1ccccc1

| product | barrier (kcal/mol) | reaction energy (kcal/mol) |
|---|---|---|
| C/C=C/Br.O=C1C=CC=CC1 | 62.4 ± 0.8 | 37.8 ± 0.8 |
| C/C=C/Br.Oc1ccccc1 | 74.1 ± 0.8 | 18.9 ± 0.8 |
| CCC(=O)Br.c1ccccc1 | 96.4 ± 0.8 | -0.5 ± 0.8 |

* * *

From CCCC(Br)Br

| product | barrier (kcal/mol) | reaction energy (kcal/mol) |
|---|---|---|
| Br.CC/C=C/Br | 55.4 ± 0.4 | 19.1 ± 0.5 |
| CCC(Br)CBr | 76.3 ± 0.5 | -4.8 ± 0.4 |
| Br.C[C@@H]1C[C@@H]1Br | 82.5 ± 2.0 | 25.7 ± 0.4 |

* * *

From CC#CC(Br)CCC(F)F

| product | barrier (kcal/mol) | reaction energy (kcal/mol) |
|---|---|---|
| CC(Br)=C=CCCC(F)F | 49.2 ± 2.1 | 0.1 ± 0.7 |
| Br.CC#C/C=C/CC(F)F | 49.8 ± 0.7 | 16.7 ± 0.8 |
| Br.C=C=C=CCCC(F)F | 54.3 ± 0.7 | 28.9 ± 0.8 |
| C=CC(F)F.CC=C=CBr | 61.3 ± 0.7 | 30.9 ± 0.7 |
| CC#CC(Br)C/C=C/F.F | 67.3 ± 0.7 | 22.1 ± 0.7 |
| C[C@@H]1[C-]2[Br+][C@@H]2C[C@@H]1C(F)F | 81.4 ± 0.7 | 42.7 ± 0.7 |